Partners for SCC1CC1: lowest calculated barriers found (electronic energies, gas phase; reactants and products apart; closed-shell steps only)

| partner | products | barrier (kJ/mol) | reaction energy (kJ/mol) |
|---|---|---|---|
| hydrazine | NNCC1CC1.S | 283 ± 2 | +10 ± 2 |
| 1,3-butadiene | C=CC(C)SCC1CC1 | 174 ± 9 | -88 ± 3 |
| cyclopentadiene | C1=CC(SCC2CC2)CC1 | 124 ± 3 | -74 ± 3 |
| isoprene | C=CC(C)(C)C(S)C1CC1 | 216 ± 9 | -77 ± 3 |
| water | OSCC1CC1.[H][H] | 410 ± 2 | +133 ± 2 |
| hydrogen fluoride | FCC1CC1.S | 253 ± 2 | +34 ± 2 |
| nitrone | CN(O)CSCC1CC1 | 59 ± 3 | -81 ± 3 |
| aniline | NC1(SCC2CC2)C=CCC=C1 | 177 ± 4 | +60 ± 4 |
| boron trifluoride | F.FB(F)SCC1CC1 | 125 ± 3 | +74 ± 3 |